C#Cc1ccccc1 with 10 partners: lowest computed barriers found (gas phase, no zero-point energy; relative to separate molecules; machine-learned potential)

| partner | products | barrier (eV) | reaction energy (eV) |
|---|---|---|---|
| methyl vinyl ether | C#CC1=C[C@@H]2C=C[C@H]1[C@@H](OC)C2 | 1.65 ± 0.02 | +0.13 ± 0.02 |
| vinyl alcohol | C=C(CC=O)c1ccccc1 | 1.18 ± 0.02 | -1.91 ± 0.02 |
| ozone | C1=C(c2ccccc2)OOO1 | 0.36 ± 0.02 | -2.72 ± 0.02 |
| imidazole | C1=N[C@@H]2C=C(c3ccccc3)[C@H]1N2 | 1.32 ± 0.04 | -0.33 ± 0.04 |
| 2-methoxybutadiene | C#CC1=CC=C[C@@H]2CC(OC)=CC[C@H]12 | 1.71 ± 0.03 | -0.45 ± 0.03 |
| aniline | [C-](=C\[NH2+]c1ccccc1)/c1ccccc1 | 1.89 ± 0.05 | +1.49 ± 0.05 |
| methylborane | C=C(BC)c1ccccc1 | -0.09 ± 0.03 | -2.10 ± 0.03 |
| water | C=C(O)c1ccccc1 | 2.31 ± 0.02 | -1.26 ± 0.02 |
| 1,3-butadiene | C1=CCC(c2ccccc2)=CC1 | 1.04 ± 0.02 | -2.53 ± 0.02 |
| methanol | CO/C=C/c1ccccc1 | 2.09 ± 0.02 | -1.40 ± 0.02 |